Lowest calculated barriers found (gas phase, electronic energies; products apart; ±0.04 eV)

C=CCCC(=O)O/N=C/C(C)C

| product | barrier (eV) | reaction energy (eV) | kind |
|---|---|---|---|
| C=CCCC(=O)O.CC(C)C#N | 1.53 | -1.54 |  |
| CC(C)/C=N/OC1(O)CC=CC1 | 3.04 | 0.03 |  |